Lowest calculated barriers found (gas phase, electronic energies; products apart, ions in contact; closed-shell steps only; from a machine-learned potential)

N=C([O-])CCCl
- C=C.N=C=O.[Cl-]: activation energy 29 ± 1 kcal/mol   energy change -15 ± 1 kcal/mol
- NC(=O)C[CH-]Cl: activation energy 30 ± 1 kcal/mol   energy change 27 ± 1 kcal/mol  ([1,4] hydrogen shift)
- C=CC(=N)[O-].Cl: activation energy 46 ± 1 kcal/mol   energy change 14 ± 1 kcal/mol  (loss of hydrogen chloride)
- C=CC(=N)O.[Cl-]: activation energy 50 ± 1 kcal/mol   energy change -3 ± 1 kcal/mol  (loss of chloride)
- C=CC(N)=O.[Cl-]: activation energy 54 ± 1 kcal/mol   energy change -29 ± 1 kcal/mol  (loss of chloride)
OC(S)c1ccccc1
- O.S=Cc1ccccc1: activation energy 40 ± 1 kcal/mol   energy change 8 ± 1 kcal/mol  (loss of water)
- O=Cc1ccccc1.S: activation energy 41 ± 1 kcal/mol   energy change 8 ± 1 kcal/mol  (loss of hydrogen sulfide)
- O[C@H]1S[C@]12C=CC=CC2: activation energy 57 ± 1 kcal/mol   energy change 28 ± 1 kcal/mol
- OC=S.c1ccccc1: activation energy 69 ± 2 kcal/mol   energy change 11 ± 1 kcal/mol
- S[C@H]1O[C@]12C=CC=CC2: activation energy 79 ± 1 kcal/mol   energy change 43 ± 1 kcal/mol
- O=CS.c1ccccc1: activation energy 85 ± 1 kcal/mol   energy change 10 ± 1 kcal/mol
CS(=O)CC(=N)OC[Si](C)(C)C
- C[S+](O)[CH-]C(=N)OC[Si](C)(C)C: activation energy 52 ± 1 kcal/mol   energy change 22 ± 1 kcal/mol  ([1,3] hydrogen shift)
- [CH2-][S+](O)CC(=N)OC[Si](C)(C)C: activation energy 53 ± 1 kcal/mol   energy change 29 ± 1 kcal/mol  ([1,3] hydrogen shift)
- CS(=O)C=C=N.C[Si](C)(C)CO: activation energy 73 ± 1 kcal/mol   energy change 40 ± 1 kcal/mol
- C=[Si](C)C.COC(=N)CS(C)=O: activation energy 95 ± 1 kcal/mol   energy change 51 ± 1 kcal/mol
ONCOP
- C=NO.OP: activation energy 52 ± 1 kcal/mol   energy change 6 ± 1 kcal/mol
- N=COP.O: activation energy 63 ± 1 kcal/mol   energy change -33 ± 1 kcal/mol  (loss of water)
- NC(O)OP: activation energy 72 ± 1 kcal/mol   energy change -44 ± 1 kcal/mol
C=CCC(C)CCN
- C/C=C/CN.C=CC: activation energy 60 ± 1 kcal/mol   energy change 21 ± 1 kcal/mol  (loss of propene)
- C=CC.C=CCCN: activation energy 62 ± 1 kcal/mol   energy change 23 ± 1 kcal/mol  (loss of propene)
- CC1CCCNCC1: activation energy 64 ± 1 kcal/mol   energy change -11 ± 1 kcal/mol
- C=CCC(C)C=C.N: activation energy 73 ± 1 kcal/mol   energy change 14 ± 1 kcal/mol  (loss of ammonia)
- C[C@H]1C[C@H](C)[C@@H](N)C1: activation energy 90 ± 1 kcal/mol   energy change -20 ± 1 kcal/mol
- C=CCC(C)C.C=N: activation energy 106 ± 1 kcal/mol   energy change 20 ± 1 kcal/mol
- NCCC1CCCC1: activation energy 106 ± 1 kcal/mol   energy change -15 ± 1 kcal/mol
C[SiH2]/C(C)=C/S
- C=C(C=S)[SiH2]C.[H][H]: activation energy 57 ± 1 kcal/mol   energy change 33 ± 1 kcal/mol  (loss of hydrogen)
- C.CC(=[SiH2])C=S: activation energy 81 ± 1 kcal/mol   energy change 40 ± 1 kcal/mol  (loss of methane)
CC1(O)COC(=CCl)OC1
- C[C@@]12CO[C@@](CCl)(OC1)O2: activation energy 51 ± 1 kcal/mol   energy change -14 ± 1 kcal/mol
- C=C1COC(=CCl)OC1.O: activation energy 75 ± 1 kcal/mol   energy change 19 ± 1 kcal/mol  (loss of water)
- CO/C(=C\Cl)OCC(C)=O: activation energy 92 ± 1 kcal/mol   energy change 13 ± 1 kcal/mol
- C[C@]1(CO)CO[C][C@H](Cl)O1: activation energy 94 ± 1 kcal/mol   energy change 48 ± 1 kcal/mol
CC(Cl)(/N=C/O)ON
- C/C(=N/C(O)Cl)ON: activation energy 22 ± 1 kcal/mol   energy change 5 ± 1 kcal/mol  ([1,3] shift of a group)
- C=C(/N=C/O)ON.Cl: activation energy 34 ± 1 kcal/mol   energy change 21 ± 1 kcal/mol  (loss of hydrogen chloride)
- CC(Cl)(NC=O)ON: activation energy 36 ± 1 kcal/mol   energy change -9 ± 1 kcal/mol  ([1,3] hydrogen shift)
- C[C@]1(Cl)N[C@H](O)NO1: activation energy 55 ± 1 kcal/mol   energy change -6 ± 1 kcal/mol
- C/C(Cl)=N/CO.N=O: activation energy 55 ± 1 kcal/mol   energy change 38 ± 1 kcal/mol